Computed reactant, transition state and product (electronic energies, gas phase; machine-learned potential, ±0.5 kcal/mol)

NCC1CC=C=CC1 → C=C=CCC(=C)CN

Reactant (Å):
N 0.7 2.5 0.2
C 1.1 1.1 0.4
C -0.1 0.1 0.4
C -0.9 0.3 -1.0
C -1.2 -1.1 -1.6
C -1.4 -2.0 -0.7
C -0.8 -2.2 0.5
C 0.4 -1.3 0.7
H 0.1 2.7 1.0
H 1.5 3.1 0.2
H 1.7 0.9 1.3
H 1.8 0.8 -0.5
H -0.7 0.4 1.2
H -1.7 0.9 -0.8
H -0.2 0.8 -1.7
H -1.2 -1.2 -2.6
H -1.3 -2.6 1.4
H 0.8 -1.4 1.7
H 1.2 -1.6 -0.1

Transition state (Å), 53.6 kcal/mol above it:
N 0.1 2.4 0.8
C 1.0 1.2 0.7
C 0.4 0.1 -0.0
C -0.4 0.2 -1.3
C -1.3 -1.0 -1.6
C -1.5 -1.8 -0.6
C -0.7 -1.7 0.6
C 0.8 -1.3 0.3
H -0.7 2.2 1.3
H 0.5 3.2 1.2
H 1.3 0.9 1.7
H 1.9 1.5 0.2
H -0.9 -0.4 0.7
H -0.8 1.2 -1.4
H 0.3 0.1 -2.1
H -1.7 -1.0 -2.6
H -0.9 -2.1 1.6
H 1.4 -1.4 1.1
H 1.1 -1.9 -0.6

Product (Å), at -7.5 kcal/mol:
N -0.2 1.9 0.8
C 1.1 1.4 0.5
C 1.1 0.1 -0.3
C 0.2 0.1 -1.5
C -1.2 -0.5 -1.3
C -1.6 -1.0 -0.2
C -2.1 -1.5 1.0
C 1.8 -1.0 0.0
H -0.7 1.2 1.4
H -0.1 2.7 1.3
H 1.7 1.2 1.4
H 1.6 2.1 -0.1
H -2.6 -0.9 1.7
H 0.0 1.1 -1.9
H 0.6 -0.5 -2.3
H -1.9 -0.4 -2.1
H -1.9 -2.6 1.2
H 2.4 -1.0 0.9
H 1.7 -1.9 -0.6

Bond lengths, start to saddle to product (Å; atoms in order): C3–H13 1.09, 1.55, 4.26; C7–C8 1.51, 1.55, 3.97; C7–H13 2.68, 1.26, 1.08


CC[C@@H]1[C@@H]2S[C@@]21C → CC/C=C/C(C)=S

Reactant (Å):
C 1.2 0.9 -1.6
C 0.3 -0.3 -1.5
C 0.1 -0.7 -0.1
C -1.1 -1.4 0.4
S -2.3 -0.1 0.0
C -0.8 -0.1 0.9
C -0.5 0.5 2.3
H 0.8 1.8 -1.1
H 2.2 0.7 -1.2
H 1.4 1.2 -2.7
H 0.8 -1.1 -2.1
H -0.6 -0.1 -2.0
H 1.0 -1.1 0.4
H -1.3 -2.3 1.0
H -1.3 0.3 2.9
H -0.3 1.5 2.3
H 0.4 -0.0 2.7

Transition state (Å), 28.8 kcal/mol above it:
C 1.2 0.8 -1.8
C 0.4 -0.4 -1.5
C 0.3 -0.7 -0.1
C -0.7 -1.5 0.6
S -2.4 0.3 0.2
C -0.9 -0.1 1.0
C -0.4 0.6 2.2
H 0.8 1.7 -1.4
H 2.2 0.7 -1.5
H 1.3 1.0 -2.9
H 0.8 -1.3 -2.0
H -0.6 -0.3 -1.9
H 1.2 -0.5 0.5
H -1.4 -2.2 0.2
H -1.2 0.5 3.0
H -0.3 1.6 2.1
H 0.5 0.1 2.6

Product (Å), at -27.9 kcal/mol:
C 1.7 0.3 -2.1
C 0.8 -0.7 -1.5
C 0.2 -0.3 -0.2
C -1.1 -0.3 0.0
S -3.3 0.1 1.5
C -1.7 0.1 1.3
C -0.8 0.5 2.4
H 1.2 1.3 -2.3
H 2.5 0.6 -1.4
H 2.2 0.0 -3.0
H 1.4 -1.7 -1.4
H 0.0 -1.0 -2.2
H 0.9 -0.1 0.6
H -1.8 -0.5 -0.8
H -1.4 0.7 3.3
H -0.2 1.4 2.2
H -0.1 -0.3 2.7

Bond lengths, start to saddle to product (Å; atoms in order): C3–C6 1.51, 1.69, 2.48; C4–S5 1.80, 2.44, 2.68